Retro-[2+2] cycloaddition: 12 computed examples (gas phase, electronic energies; products apart; closed-shell steps only)

barrier, reaction energy in kcal/mol
- CCC1(CCl)CCC1=S → C=C(CC)CCl.C=C=S: 55.1 ± 2.1, 27.0 ± 0.6
- C/C=C(\C)C1(C(C)=O)CCO1 → C=C(C(C)=O)/C(C)=C/C.C=O: 58.5 ± 2.0, 12.7 ± 0.4
- C=C[C@@H]1[C@H](C)[C@@H](C(=N)Cl)[C@@H]1C → C/C=C/C(=N)Cl.C=C/C=C\C: 64.9 ± 2.1, 17.6 ± 0.8
- CC[C@H](C)N1C[C@H](C)O1 → C=NC(C)CC.CC=O: 37.6 ± 2.1, -26.4 ± 0.6
- CC1COO1 → C=O.CC=O: 25.1 ± 2.0, -54.0 ± 0.2
- CC1=CCC12OCS2 → C=O.CC1=CCC1=S: 41.0 ± 0.6, 7.0 ± 0.6
- CC[C@H]1CC[C@@]1(P)C=O → C=C(P)C=O.C=CCC: 55.1 ± 2.1, 20.9 ± 0.6
- C=CN1[C@H](C)C[C@@]1(C)O → C=C/N=C(/C)O.C=CC: 70.5 ± 0.6, 9.9 ± 0.6
- CCC1COC1(C)C → C=CCC.CC(C)=O: 65.9 ± 0.3, 3.1 ± 0.3
- C[C@H]1O[C@@H]2NC[C@@H]2[C@H]1N → C=N.C[C@H]1OC=C[C@H]1N: 72.9 ± 0.6, 17.8 ± 0.6
- N#CC1N=CC1=O → C#N.N#CC=C=O: 35.7 ± 2.1, -3.6 ± 0.5
- C=C1C(=O)OC1C → C=C=C=O.CC=O: 61.2 ± 0.3, 46.5 ± 0.3